Ring opening, calculated (electronic energies, gas phase; from a machine-learned potential)

barrier, reaction energy in kcal/mol
CON1C(C=N)=NN1C>>C/N=N/C(C=N)=N/OC  10.4 ± 0.6  -23.4 ± 0.6
C[C@@]1(F)CC2=C1S[C@@]2(C)S>>C/C(S)=C1/CC(C)(F)C1=S  10.8 ± 0.7  -37.4 ± 0.7
CC1=C=NC(F)=N1>>C[C-](C#N)[N+]#CF  13.8 ± 2.1  -24.7 ± 2.1
C=CC1C=C1OC>>C=C/C=C\[C]OC  26.7 ± 0.3  3.1 ± 0.3
OC1=C(F)CN1>>C=C(F)C(=N)O  28.2 ± 0.4  -35.0 ± 0.4
CC1=CC(C)(Cl)C1=N>>CC(=C=N)/C=C(\C)Cl  39.1 ± 0.6  6.0 ± 0.6